Easiest reactions found, calculated (gas phase, no zero-point energy; relative to separate molecules; machine-learned potential, ±0.03 eV)

reactant: CC1N=CN1C.FC1(Cl)CO1
product: CC1N=C[N+]1(C)CC([O-])(F)Cl
barrier: 1.41 eV
reaction energy: -0.72 eV

reactant: CC1N=CN1C.FC1(Cl)CO1
product: C[C@H]1N=CN1CO[C@@](C)(F)Cl
barrier: 1.91 eV
reaction energy: -1.75 eV

reactant: CC1C=C1S.NCC1=NOC1
product: C[C@H]1C(=S)[C@@H]1[C@@]1(CN)CON1
barrier: 0.82 eV
reaction energy: -1.38 eV

reactant: CC1C=C1S.NCC1=NOC1
product: CC1=C(S)[C@H]1N1OC[C@@H]1CN
barrier: 1.39 eV
reaction energy: -0.76 eV